Calculated reactions and barriers (electronic energies, gas phase; reactants and products apart)

CO[B:1](O)[CH:2](Cl)[CH2:3][OH:4]>>CO[B:1](O)[OH:4].Cl[CH:2]=[CH2:3]
broken B1-C2, C3-O4; formed B1-O4
activation energy 182 ± 2 kJ/mol, ΔE -47 ± 2 kJ/mol

COB(O)[CH:1]([Cl:2])[CH2:3][OH:4]>>COB(O)[CH2:1][CH:3]=[O:4].[ClH:2]
broken C1-Cl2, C3-H5, O4-H6; formed C1-H5, Cl2-H6
activation energy 203 ± 2 kJ/mol, ΔE 41 ± 2 kJ/mol

COB(O)[CH:1](Cl)[CH2:2][OH:3]>>COB(O)[C:1](Cl)=[CH2:2].[OH2:3]
broken C1-H4, C2-O3; formed O3-H4
activation energy 269 ± 2 kJ/mol, ΔE 45 ± 2 kJ/mol

COB(O)[CH:1](Cl)[CH2:2][OH:3]>>COB(O)[CH2:1]Cl.[CH2:2]=[O:3]
broken C1-C2, O3-H4; formed C1-H4
activation energy 394 ± 2 kJ/mol, ΔE 88 ± 2 kJ/mol

COB(O)C(Cl)[CH2:1][OH:2]>>COB(O)C(Cl)[CH:1]=[O:2].[H:3][H:4]
broken C1-H3, O2-H4; formed H3-H4
activation energy 399 ± 2 kJ/mol, ΔE 115 ± 2 kJ/mol


C#CC(O)[OH:2].CO[BH:1]C(C)C>>C#CC(O)[O:2][B:1](OC)C(C)C.[H:3][H:4]
broken B1-H3, O2-H4; formed B1-O2, H3-H4
activation energy 109 ± 3 kJ/mol, ΔE -105 ± 3 kJ/mol

COB[CH:1](C)C.OC(O)[C:3]#[CH:2]>>COB[C:1](C)(C)[C:3](C(O)O)=[CH2:2]
broken C1-H4; formed C1-C3, H4-C2
activation energy 248 ± 3 kJ/mol, ΔE -179 ± 3 kJ/mol


CN=[C:1]=CS[CH2:2][Cl:3]>>C/N=[C:1](\[CH-][S+]=[CH2:2])[Cl:3]
broken C2-Cl3; formed C1-Cl3
activation energy 189 ± 2 kJ/mol, ΔE 75 ± 2 kJ/mol

CN=[C:1]=CS[CH2:2]Cl>>C/N=[CH:1]/[CH-]/[S+]=[CH:2]\Cl
broken C2-H3; formed C1-H3
activation energy 203 ± 2 kJ/mol, ΔE 85 ± 2 kJ/mol

CN=C=[CH:1][S:2][CH2:3][Cl:4]>>CN=C=[CH:1][CH2:3][S:2][Cl:4]
broken C1-S2, C3-Cl4; formed C1-C3, S2-Cl4
activation energy 210 ± 2 kJ/mol, ΔE -1 ± 2 kJ/mol

CN=C=[CH:1][S:2][CH2:3]Cl>>CN=C=[CH2:1].Cl[CH:3]=[S:2]
broken C1-S2, C3-H4; formed C1-H4
activation energy 284 ± 2 kJ/mol, ΔE 85 ± 2 kJ/mol

ClCSC=[C:2]=N[CH3:1]>>ClCS/C=[CH:2]\N=[CH2:1]
broken C1-H3; formed C2-H3
activation energy 315 ± 2 kJ/mol, ΔE -28 ± 2 kJ/mol


CC(C)[P:1]1[C@H:2](F)[C@:3]1(C)[SiH3:4]>>CC(C)[P:1](/[C:3](C)=[CH:2]\F)[SiH3:4]
broken P1-C2, C3-Si4; formed P1-Si4
activation energy 213 ± 9 kJ/mol, ΔE -18 ± 3 kJ/mol

CC(C)[P:1]1[C@H](F)[C@@:2]1([SiH3])[CH3:3]>>CC(C)[PH:1]C(F)[C:2]([SiH3])=[CH2:3]
broken P1-C2, C3-H4; formed P1-H4
activation energy 239 ± 3 kJ/mol, ΔE 14 ± 3 kJ/mol

CC(C)[P:1]1[C@H:2](F)[C@:3]1(C)[SiH3]>>CC(C)/[P:1]=[C:2](\F)[CH:3](C)[SiH3]
broken P1-C3, C2-H4; formed C3-H4
activation energy 249 ± 3 kJ/mol, ΔE 3 ± 3 kJ/mol

CC(C)[P:1]1[C@H:2]([F:3])[C@:4]1(C)[SiH3]>>CC(C)[P:1](/[CH:2]=[C:4](/C)[SiH3])[F:3]
broken P1-C4, C2-F3; formed P1-F3
activation energy 264 ± 9 kJ/mol, ΔE -106 ± 3 kJ/mol

CC(C)P1[C@H:1](F)[C@@:2]1([SiH3])[CH3:3]>>CC(C)P([CH2:1]F)[C:2]([SiH3])=[CH2:3]
broken C1-C2, C3-H4; formed C1-H4
activation energy 267 ± 3 kJ/mol, ΔE -1 ± 3 kJ/mol

C[C@@]1([SiH3])[P:2]([CH:1](C)C)[C@@H:3]1F>>CC([SiH3])([P:2]=[C:1](C)C)[CH2:3]F
broken C1-H4, P2-C3; formed C3-H4
activation energy 280 ± 9 kJ/mol, ΔE 9 ± 3 kJ/mol


C(=C1\CCOC1=[NH:1])/[OH:2]>>C(C1=C([NH2:1])OCC1)=[O:2]
broken O2-H3; formed N1-H3
activation energy 26 ± 2 kJ/mol, ΔE -6 ± 2 kJ/mol

N=[C:1]1/C(=C\[OH:3])CC[O:2]1>>N=[C:1]=C(C=[O:3])CC[OH:2]
broken C1-O2, O3-H4; formed O2-H4
activation energy 321 ± 2 kJ/mol, ΔE 108 ± 2 kJ/mol

N=C1/C(=C\O)[CH2:3][CH2:2][O:1]1>>N=C(/C(=C\O)[CH:3]=[CH2:2])[OH:1]
broken O1-C2, C3-H4; formed O1-H4
activation energy 417 ± 2 kJ/mol, ΔE 38 ± 2 kJ/mol

N=[C:1]1/C(=[CH:4]\O)C[CH2:3][O:2]1>>N=[C:1]=C(C[CH:3]=[O:2])[CH2:4]O
broken C1-O2, C3-H5; formed C4-H5
activation energy 430 ± 2 kJ/mol, ΔE 136 ± 2 kJ/mol

O/C=[C:3]1/CCO[C:2]1=[NH:1]>>O/C=[CH:3]/CCO[C:2]#[N:1]
broken N1-H4, C2-C3; formed C3-H4
activation energy 490 ± 2 kJ/mol, ΔE 129 ± 2 kJ/mol


C=[C:1]1[O:2][C:3](=S)[C:4]1(C)O>>C=[C:1]=[O:2].C[C:4](O)=[C:3]=S
broken C1-C4, O2-C3
activation energy 208 ± 2 kJ/mol, ΔE 109 ± 2 kJ/mol

C=[C:1]1OC(=S)[C:2]1(C)O>>C=[C:1]=[O+]/C([S-])=[C:2](/C)O
broken C1-C2
activation energy 262 ± 9 kJ/mol, ΔE 218 ± 9 kJ/mol